Loss of acetic acid, calculated (electronic energies, gas phase; products apart; closed-shell steps only; machine-learned potential)

reaction energy, barrier in kcal/mol
CC(=O)ONC(B(O)O)C(=O)O | CC(=O)O.N=C(B(O)O)C(=O)O | -22.5 ± 0.8 | 34.1 ± 0.8
CC(=O)OC(N)C(=O)O | CC(=O)O.N=CC(=O)O | 15.0 ± 0.6 | 26.8 ± 0.6
CC(=O)ONC(OC(C)=O)C(=O)O | CC(=O)O.CC(=O)OC(=N)C(=O)O | -25.9 ± 0.9 | 41.8 ± 0.9
CC(=O)ONC(CCl)C(=O)O | CC(=O)O.N=C(CCl)C(=O)O | -22.7 ± 0.8 | 41.1 ± 0.8
CC(=O)ONS | CC(=O)O.N=S | -5.1 ± 2.0 | 25.0 ± 0.5
CCC(C)(C)C(C)(O)O | CC(=O)O.CCC(C)C | -2.7 ± 0.4 | 80.0 ± 0.4